Easiest reactions found, calculated (electronic energies, gas phase)

Start: C=C1CSC(=O)CC1F

| product | barrier (kcal/mol) | reaction energy (kcal/mol) | kind |
|---|---|---|---|
| C=C1COC(=S)CC1F | 53.0 ± 0.6 | +16.3 ± 0.6 | [3,3] sigmatropic shift |
| C=C1OC/C(=C\F)CS1 | 62.3 ± 0.7 | +29.7 ± 0.6 | [3,3] sigmatropic shift |
| C=C(CS)C(F)C=C=O | 66.1 ± 0.6 | +28.4 ± 0.6 |  |
| C=C1CSC(O)=CC1F | 69.0 ± 0.7 | +13.9 ± 0.6 | [1,3] hydrogen shift |
| O=C1C[C@@H]2C[C@]2(F)CS1 | 69.2 ± 0.6 | +7.2 ± 0.6 |  |
| C=C(C=S)C(F)CC=O | 70.8 ± 0.7 | +24.3 ± 0.6 |  |
| C[C@@]12CSC(=O)[C@@H]1[C@H]2F | 74.8 ± 2.1 | +4.7 ± 0.6 |  |